[R]C(C)=[N+]=[N-] ([1,4] hydrogen shift): calculated barriers for 14 substituents R (gas phase, electronic energies; closed-shell steps only; lowest routes found)

R = amino: CC(N)=[N+]=[N-] → C=C(N)N=N

barrier, reaction energy (eV)
R = methylsulfonyl, 2.58 ± 0.03, +0.57 ± 0.02
R = allyl, 2.30 ± 0.02, +0.13 ± 0.02
R = isopropenyl, 2.33 ± 0.02, +0.46 ± 0.02
R = benzyl, 2.30 ± 0.03, +0.17 ± 0.03
R = nitro, 2.63 ± 0.02, +0.63 ± 0.02
R = 2-oxopropyl, 2.30 ± 0.02, +0.15 ± 0.02
R = acetoxy, 2.14 ± 0.09, -0.11 ± 0.02
R = phenoxy, 1.98 ± 0.09, -0.06 ± 0.03
R = carboxy, 2.60 ± 0.02, +0.74 ± 0.02
R = fluoro, 2.12 ± 0.09, -0.14 ± 0.02
R = amino, 1.80 ± 0.09, -0.25 ± 0.02
R = vinyl, 2.32 ± 0.02, +0.44 ± 0.02
R = formyl, 2.60 ± 0.02, +0.72 ± 0.02
R = hydroxy, 1.90 ± 0.09, -0.48 ± 0.02